Lowest calculated barriers found (gas phase, electronic energies; reactants and products apart; closed-shell steps only; machine-learned potential)

Reactant: C=C(Cl)C(C)(O)CC
Product: C=C(Cl)C(=C)CC.O
Barrier: 296 ± 2 kJ/mol
Reaction energy: 57 ± 2 kJ/mol

Reactant: C=C(Cl)C(C)(O)CC
Product: CC[C@@]1(C)O[C@@]1(C)Cl
Barrier: 301 ± 2 kJ/mol
Reaction energy: 25 ± 2 kJ/mol

Reactant: C=C(Cl)C(C)(O)CC
Product: C=C(Cl)/C(C)=C\C.O
Barrier: 310 ± 2 kJ/mol
Reaction energy: 57 ± 2 kJ/mol

Reactant: C=C(Cl)C(C)(O)CC
Product: CC[C@@]1(O)C[C@]1(C)Cl
Barrier: 355 ± 9 kJ/mol
Reaction energy: 35 ± 2 kJ/mol

Reactant: C=C(Cl)C(C)(O)CC
Product: C=CCl.CCC(C)=O
Barrier: 359 ± 2 kJ/mol
Reaction energy: 54 ± 2 kJ/mol

Reactant: C=C(Cl)C(C)(O)CC
Product: C=C(Cl)C(C)=O.CC
Barrier: 364 ± 2 kJ/mol
Reaction energy: 48 ± 2 kJ/mol

Reactant: C=C(Cl)C(C)(O)CC
Product: C.C=C(Cl)C(=O)CC
Barrier: 381 ± 2 kJ/mol
Reaction energy: 37 ± 2 kJ/mol

Reactant: COC1C(=O)ONN1C
Product: COC1C(=O)[NH+]([O-])N1C
Barrier: 210 ± 3 kJ/mol
Reaction energy: 172 ± 3 kJ/mol

Reactant: COC1C(=O)ONN1C
Product: C=[N+](N)C(OC)C(=O)[O-]
Barrier: 284 ± 3 kJ/mol
Reaction energy: -23 ± 3 kJ/mol

Reactant: COC1C(=O)ONN1C
Product: COC(C=O)N(C)N=O
Barrier: 320 ± 3 kJ/mol
Reaction energy: 24 ± 3 kJ/mol

Reactant: C/C=C1/CSCC1=O
Product: C=CC1=C(O)CSC1
Barrier: 136 ± 2 kJ/mol
Reaction energy: 31 ± 2 kJ/mol

Reactant: C/C=C1/CSCC1=O
Product: CC1OC2=C1CSC2
Barrier: 265 ± 2 kJ/mol
Reaction energy: 156 ± 2 kJ/mol

Reactant: C/C=C1/CSCC1=O
Product: C/C=C1/CSC=C1O
Barrier: 299 ± 2 kJ/mol
Reaction energy: 41 ± 2 kJ/mol

Reactant: C/C=C1/CSCC1=O
Product: C=C(CC)C(=O)C=S
Barrier: 307 ± 9 kJ/mol
Reaction energy: 86 ± 2 kJ/mol

Reactant: C/C=C1/CSCC1=O
Product: [CH2-][S+]1CC(=C=O)C1C
Barrier: 342 ± 9 kJ/mol
Reaction energy: 292 ± 2 kJ/mol

Reactant: CN1CN[Si@@](F)(Br)[C@]1(C)N=O
Product: C=NCN[Si](F)(Br)/C(C)=N/O
Barrier: 149 ± 3 kJ/mol
Reaction energy: -54 ± 3 kJ/mol

Reactant: CN1CN[Si@@](F)(Br)[C@]1(C)N=O
Product: C=C(N=O)[Si](F)(Br)NCNC
Barrier: 282 ± 3 kJ/mol
Reaction energy: 33 ± 3 kJ/mol

Reactant: CC/N=C/C(S)(S)C=N
Product: CC/N=C/C(=S)C=N.S
Barrier: 193 ± 3 kJ/mol
Reaction energy: 59 ± 3 kJ/mol

Reactant: C/C=C/C=O.C=C=C(C)CC
Product: C=C1OC=C[C@@H](C)[C@]1(C)CC
Barrier: 129 ± 2 kJ/mol
Reaction energy: -150 ± 2 kJ/mol

Reactant: C/C=C/C=O.C=C=C(C)CC
Product: C=C1OC=C[C@@H](C)[C@@]1(C)CC
Barrier: 135 ± 2 kJ/mol
Reaction energy: -145 ± 2 kJ/mol

Reactant: C=C(N)/C(C=O)=C\C
Product: C=C/C(C=O)=C(\C)N
Barrier: 228 ± 2 kJ/mol
Reaction energy: -32 ± 2 kJ/mol

Reactant: C=C(N)/C(C=O)=C\C
Product: C/C=C1\C(=N)CC1O
Barrier: 251 ± 2 kJ/mol
Reaction energy: 62 ± 2 kJ/mol

Reactant: C=C(N)/C(C=O)=C\C
Product: C/C=C(/C=O)C(C)=N
Barrier: 268 ± 2 kJ/mol
Reaction energy: -8 ± 2 kJ/mol

Reactant: C=C(CN)C(C)=O
Product: C=C1CNC1(C)O
Barrier: 242 ± 2 kJ/mol
Reaction energy: 76 ± 2 kJ/mol

Reactant: C=C(CN)C(C)=O
Product: C=CC(C)=O.C=N
Barrier: 451 ± 2 kJ/mol
Reaction energy: 104 ± 2 kJ/mol